Calculated relative energies of isomers, eV (gas phase, electronic energies; best shapes found; machine-learned potential, ±0.03 eV)

isomer,energy
Nc1ccc(C[S-])cc1,0.00
C=C1C=CC(N)([S-])C=C1,0.85
Nc1ccc([CH-]S)cc1,1.10
[CH2-]Sc1ccc(N)cc1,1.65
Nc1[c-]cc(CS)cc1,1.79
N[C@@H]1[C-]=C[C@@]2(C=C1)CS2,3.18